Computed reactions and barriers (gas phase, electronic energies; products apart; closed-shell steps only)

reactant: CC(N(C)C(C=N)=[CH2:2])=[CH2:1]
product: CC1=[N+](C)[C-](C=N)[CH2:2][CH2:1]1
bonds: formed C1-C2
barrier: 38.8 ± 0.6 kcal/mol
reaction energy: +4.2 ± 0.6 kcal/mol

reactant: C=C(N(C)C(=[CH2:1])[CH3:2])[CH:3]=[NH:4]
product: C=C1N(C)C(=[CH2:2])[CH2:1][CH:3]1[NH2:4]
bonds: broken C2-H5; formed C1-C3, N4-H5
barrier: 46.8 ± 0.7 kcal/mol
reaction energy: -19.0 ± 0.6 kcal/mol

reactant: C[C:2](=[CH2:1])[N:3](C)C(C=N)=[CH2:4]
product: C/[N:3]=C(/C=N)[CH3:4].C[C:2]#[CH:1]
bonds: broken C1-H5, C2-N3; formed C4-H5
barrier: 69.2 ± 0.7 kcal/mol
reaction energy: +27.8 ± 0.6 kcal/mol

reactant: CC(=[CH2:1])[N:2](C)[C:3](C=N)=[CH2:4]
product: CC([CH3:1])=[N:2]C.N=C[C:3]#[CH:4]
bonds: broken N2-C3, C4-H5; formed C1-H5
barrier: 69.5 ± 0.7 kcal/mol
reaction energy: +33.0 ± 0.6 kcal/mol

reactant: CN(C(=[CH2:3])[CH:4]=N)[C:2](C)=[CH2:1]
product: CN1C(=[C:4]=N)[CH2:3][CH2:1][CH:2]1C
bonds: broken C4-H5; formed C1-C3, C2-H5
barrier: 78.7 ± 2.1 kcal/mol
reaction energy: -3.2 ± 0.6 kcal/mol

reactant: C=C(CON)C(=[NH:1])[CH:2](N)[CH2:3][OH:4]
product: C=C(CON)/C([NH2:1])=[CH:2]/N.[CH2:3]=[O:4]
bonds: broken C2-C3, O4-H5; formed N1-H5
barrier: 32.8 ± 0.8 kcal/mol
reaction energy: +21.3 ± 0.8 kcal/mol

reactant: CC(N)/[C:2](=C/[CH3:1])C[PH2:3]
product: C[C@@H](N)[C@H:2](C=[CH2:1])C[PH2:3]
bonds: broken C1-H4, P3-H5; formed C2-H5, P3-H4
barrier: 55.3 ± 2.1 kcal/mol
reaction energy: +3.7 ± 0.6 kcal/mol

reactant: CC(N)/C(=C/[CH3:1])[CH2:2][PH2:3]
product: CC(N)C(C=[CH2:1])=[CH2:2].[PH3:3]
bonds: broken C1-H4, C2-P3; formed P3-H4
barrier: 61.0 ± 0.6 kcal/mol
reaction energy: +24.1 ± 0.6 kcal/mol

reactant: CC(/[C:2](CP)=[CH:1]/C)[NH2:3]
product: C[C@@H]1[C@@:2](CP)([CH2:1]C)[NH:3]1
bonds: broken N3-H4; formed C1-H4, C2-N3
barrier: 75.2 ± 0.6 kcal/mol
reaction energy: +11.1 ± 0.6 kcal/mol